Calculated start, saddle point and product (gas phase, no zero-point energy; from a machine-learned potential, ±0.5 kcal/mol)

Fc1cc[nH]c1F → FC1=CCN=C1F ([1,5] hydrogen shift)

10
reactant, positions in Å
F 2.486 -0.085 -0.162
C 1.159 -0.033 -0.061
C 0.411 0.861 0.746
C -0.911 0.557 0.545
N -0.985 -0.484 -0.349
C 0.277 -0.839 -0.714
F 0.471 -1.825 -1.574
H 0.807 1.625 1.389
H -1.800 0.989 0.965
H -1.819 -0.923 -0.689

10
transition state, 43 kcal/mol above the reactant
F 2.407 -0.088 -0.296
C 1.099 -0.096 -0.081
C 0.357 0.883 0.560
C -0.969 0.446 0.496
N -1.035 -0.850 -0.166
C 0.228 -1.081 -0.525
F 0.541 -2.113 -1.287
H 0.725 1.786 1.014
H -1.817 0.747 1.084
H -1.441 0.210 -0.704

10
product, 1 kcal/mol relative to the reactant
F 2.416 -0.184 -0.245
C 1.104 -0.101 -0.109
C 0.353 0.903 0.347
C -1.062 0.411 0.262
N -1.029 -0.951 -0.279
C 0.199 -1.191 -0.470
F 0.659 -2.325 -0.955
H 0.677 1.865 0.704
H -1.549 0.386 1.238
H -1.673 1.031 -0.394

Changing bonds at start, saddle and product (Å; atoms numbered as listed): N5-H10 1.00, 1.26, 2.09; C4-H10 2.13, 1.31, 1.09